Calculated relative energies of isomers, kcal/mol (electronic energies, gas phase; best shapes found; machine-learned potential, ±0.6 kcal/mol)

| isomer | energy |
|---|---|
| C#CCCOS(C)(=O)=O | 0.0 |
| C#CCCOS(=C)(=O)O | 48.8 |
| C#CCC1OS1(C)(=O)O | 68.2 |

| isomer | energy |
|---|---|
| C=C(/C=C/F)C(=O)Br | 0.0 |
| C=C/C(=C/F)C(=O)Br | 4.4 |
| O=C=C(Br)C/C=C\F | 17.8 |
| O=C(Br)C1C/C1=C\F | 18.4 |
| O=C(Br)[C@]12C[C@H]1[C@@H]2F | 20.4 |

| isomer | energy |
|---|---|
| Cc1ccnc(O)c1 | 0.0 |
| Cc1cc[nH]c(=O)c1 | 0.1 |
| CC1=CC=NC(=O)C1 | 23.0 |

| isomer | energy |
|---|---|
| C/C=C\C(=N)SCC | 0.0 |
| CC=C=C(N)SCC | 20.1 |
| CC=C=C([NH-])[SH+]CC | 77.5 |